Computed reactions, easiest found (gas phase, electronic energies; relative to separate molecules; products apart, ions in contact; closed-shell steps only; machine-learned potential)

# C#CC(O)BC.OP1CCCN1

| product | barrier (kJ/mol) | reaction energy (kJ/mol) | kind |
|---|---|---|---|
| C=C(OP1CCCN1)C(O)BC | 218 ± 4 | -136 ± 4 | addition |


# C[C@@H]1O[C@H](Br)CC1=O

| product | barrier (kJ/mol) | reaction energy (kJ/mol) | kind |
|---|---|---|---|
| Br.CC1OC=CC1=O | 147 ± 2 | 49 ± 2 | loss of hydrogen bromide |
| C=CC(=O)CC(O)Br | 301 ± 2 | 34 ± 2 |  |
| CC(O)C(=O)/C=C/Br | 307 ± 2 | 47 ± 2 |  |
| C[C@@H]1O[C@H](Br)C=C1O | 321 ± 2 | 35 ± 2 | [1,3] hydrogen shift |
| CC1=C(O)CC(Br)O1 | 322 ± 2 | 48 ± 2 |  |
| C[C@@H]1[OH+][C@H](Br)C=C1[O-] | 323 ± 2 | 255 ± 2 | hydrogen shift |


# CC=C=C=C1ONCS1

| product | barrier (kJ/mol) | reaction energy (kJ/mol) | kind |
|---|---|---|---|
| CC#CC#CONCS | 328 ± 3 | 122 ± 3 |  |


# CC(=C=O)C(CN)C(C)C

| product | barrier (kJ/mol) | reaction energy (kJ/mol) | kind |
|---|---|---|---|
| CC(C)[C@@H]1[C@H](N)[C@]1(C)C=O | 177 ± 3 | 4 ± 3 |  |
| CC1(C)[C@@H](CN)[C@@]1(C)C=O | 219 ± 3 | 17 ± 3 |  |
| C/C(C=O)=C/C(C)C.C=N | 248 ± 3 | 75 ± 3 |  |
| C/C(=C\C(C)C)C(=O)CN | 328 ± 3 | -42 ± 3 | [1,3] shift of a group |


# CN1CC=NC(Cl)=C1Br

| product | barrier (kJ/mol) | reaction energy (kJ/mol) | kind |
|---|---|---|---|
| C=C/N=C(Cl)\C(Br)=N\C | 141 ± 3 | 27 ± 3 | ring opening |
| CN1C=CN=C(Cl)C1Br | 211 ± 3 | -70 ± 3 | [1,5] hydrogen shift |
| CC1CN=C(Br)C(Cl)=N1 | 229 ± 3 | -56 ± 3 | [1,5] shift of a group |
| C[N+]1=CCN=C(Cl)[C-]1Br | 245 ± 3 | 63 ± 3 | [1,2] hydrogen shift |
| ClC1=NCCN2CC12Br | 260 ± 3 | 31 ± 3 |  |


# CC(C)C(=O)C1(SN)C=CC1

| product | barrier (kJ/mol) | reaction energy (kJ/mol) | kind |
|---|---|---|---|
| C=C/C=C(/SN)C(=O)C(C)C | 139 ± 3 | -47 ± 3 | ring opening |
| C=C/C=C(\SN)C(=O)C(C)C | 152 ± 3 | -48 ± 3 | ring opening |
| CC(C)=C=O.NSC1=CCC1 | 298 ± 3 | 118 ± 3 |  |
| CC(C)C(=O)[C@@]12CC[C@@H]1NS2 | 299 ± 3 | 11 ± 3 |  |


# C#C[C@@H](C)C(=C)[C@](C)(N)O

| product | barrier (kJ/mol) | reaction energy (kJ/mol) | kind |
|---|---|---|---|
| C#CC(C)C(=C)C(C)=O.N | 170 ± 3 | 20 ± 3 | loss of ammonia |
| C#CC(C)C(=C)C(C)=N.O | 213 ± 3 | 40 ± 3 | loss of water |
| C=C1O[C@@](C)(N)C(=C)[C@@H]1C | 225 ± 3 | -130 ± 3 |  |
| C#CC(C)C(=C)C(=C)N.O | 247 ± 3 | 54 ± 3 | loss of water |
| CC1=C(C(C)(N)O)CC=C1 | 297 ± 3 | -158 ± 3 |  |
| C#CC(C)(N)O.C=C=CC | 309 ± 3 | 154 ± 3 |  |


# CB1COCC1(C)N(C)C=S

| product | barrier (kJ/mol) | reaction energy (kJ/mol) | kind |
|---|---|---|---|
| CC1=COC[B-]1(C)/[N+](C)=C/S | 139 ± 3 | -13 ± 3 |  |
| CC1C=[O+]C[B-]1(C)N(C)C=S | 139 ± 3 | -9 ± 3 |  |
| C[BH-](C=O)C/C(C)=[N+](/C)C=S | 180 ± 3 | 83 ± 3 |  |
| C[B-]12C3OCC1(C)[N+]2(C)C3S | 299 ± 3 | 30 ± 3 |  |


# COC(=O)CC(O)P(C)Cl

| product | barrier (kJ/mol) | reaction energy (kJ/mol) | kind |
|---|---|---|---|
| C=C(O)OC.CP(Cl)C=O | 198 ± 3 | 189 ± 3 |  |
| CO[C@@]1(O)C[C@@H](P(C)Cl)O1 | 230 ± 3 | 112 ± 3 |  |
| CO.CP(Cl)C1CC(=O)O1 | 249 ± 3 | 118 ± 3 | loss of methanol |
| COC(=O)/C=C/P(C)Cl.O | 269 ± 3 | 56 ± 3 | loss of water |
| C=PC(O)CC(=O)OC.Cl | 290 ± 3 | 191 ± 3 | loss of hydrogen chloride |
| COC(=O)CC=O.CPCl | 380 ± 9 | 97 ± 3 |  |
| COC(C)=O.CP(Cl)C=O | 390 ± 3 | 80 ± 3 |  |
| C=O.CP(Cl)C(O)C[C]O | 464 ± 3 | 380 ± 3 | loss of formaldehyde |


# C=C=C=C1CN1.CC(N)(N)C=O

| product | barrier (kJ/mol) | reaction energy (kJ/mol) | kind |
|---|---|---|---|
| CC(N)(N)[C@@H]1OCC#C[C@]12CN2 | 148 ± 4 | 6 ± 4 | [4+2] cycloaddition |
| C#C/C(OCC(C)(N)N)=C1/CN1 | 164 ± 4 | -57 ± 4 | addition |
| C=C=C(C1=CN1)C(O)C(C)(N)N | 172 ± 4 | 9 ± 4 | addition |


# C#CNC(F)P

| product | barrier (kJ/mol) | reaction energy (kJ/mol) | kind |
|---|---|---|---|
| FC1N[C]CP1 | 131 ± 2 | -44 ± 2 |  |
| C#CNC=P.F | 185 ± 2 | 32 ± 2 | loss of hydrogen fluoride |
| C#C/N=C/P.F | 214 ± 2 | 59 ± 2 | loss of hydrogen fluoride |
| C=C1NC(F)P1 | 254 ± 9 | -103 ± 2 |  |
| C=C=NC(F)P | 323 ± 2 | -54 ± 2 |  |


# COC(F)N=N.SC[SiH2]Cl

| product | barrier (kJ/mol) | reaction energy (kJ/mol) | kind |
|---|---|---|---|
| COC(F)N=[NH2+].[S-]C[SiH2]Cl | 91 ± 3 | 52 ± 3 | hydrogen transfer between molecules |
| CO[C@@H](F)NN[Si@H](Cl)CS | 173 ± 9 | -191 ± 3 | addition |